Computed reactions, easiest found (gas phase, no zero-point energy; products apart; from a machine-learned potential, ±0.5 kcal/mol)

product, barrier, reaction energy (kcal/mol)

Start: CCNC12N=[PH]1N2
CCNC(=N)N=P	25.5	11.2
CCNC1=[NH+][P-]N1	46.0	20.2
CCNC#N.N=P	50.9	32.4


Start: CS/C(O)=C(\N)C(C)O
CC(O)C(N)=C=O.CS	52.6	24.9  (loss of methanethiol)
CC=O.CS/C(O)=C\N	97.8	17.0  (loss of acetaldehyde)


Start: [OH+]=CCOc1ccccc1
O=CC[OH+]c1ccccc1	2.9	-0.3  ([1,4] hydrogen shift)
C=C[OH+]C1C=CC=CC1=O	38.6	24.7  ([3,3] sigmatropic shift)